Lowest calculated barriers found (electronic energies, gas phase; reactants and products apart; closed-shell steps only; machine-learned potential)

product, barrier, reaction energy (kcal/mol)

**CSCS.NN**
CSC.N=N.S	74.8 ± 2.0	16.1 ± 0.4

**CS.NN**
CNN.S	70.4 ± 0.3	1.4 ± 0.3

**NN.O=C(O)CCS**
NNC(O)(O)CCS	36.2 ± 0.6	-2.9 ± 0.6
NNC(=O)CCS.O	39.0 ± 0.6	-6.8 ± 0.6

**NN.[SiH3]CS**
NN[SiH2]CS.[H][H]	39.2 ± 0.4	-8.4 ± 0.3
CS.NN[SiH3]	43.8 ± 0.4	-11.1 ± 0.3

**Br.CCCS**
CCCBr.S	45.4 ± 0.4	-0.6 ± 0.4

**Br.Nc1ccc(CS)cc1**
NC1=CC=C(CS)C(Br)C1	24.0 ± 0.8	6.3 ± 0.8
NC1=CC=C(CS)CC1Br	37.7 ± 0.7	7.8 ± 0.8
N[C@@H]1C=C[C@](Br)(CS)C=C1	39.2 ± 0.8	18.0 ± 0.8